Computed barriers and reaction energies (electronic energies, gas phase; reactants and products apart; closed-shell steps only; machine-learned potential, ±0.8 kcal/mol)

CC[CH:3]=C=[O:4].COC(P)[C:2]#[CH:1]>>CC[C:3]#C[O:4]/[CH:1]=[CH:2]/C(P)OC
broken C3–H5; formed C1–O4, C2–H5
Ea = 45 kcal/mol; energy change -1 kcal/mol

COC(P)[C:2]#[CH:1].O=C=CC[CH3:3]>>COC(P)[C:2](=[CH2:1])[CH2:3]CC=C=O
broken C3–H4; formed C1–H4, C2–C3
Ea = 79 kcal/mol; energy change -38 kcal/mol

C[CH:1]=[C:2]=NCF.OCC1[N:3]=[C:4]1F>>C[C@H:1]1/[C:2](=N/CF)[N:3]2[C@H](CO)[C@@:4]12F
formed C1–C4, C2–N3
Ea = 20 kcal/mol; energy change -39 kcal/mol

C[CH:1]=[C:2]=NCF.FC1=NC1C[OH:3]>>C[CH2:1]/[C:2](=N/CF)[O:3]CC1N=C1F
broken O3–H4; formed C1–H4, C2–O3
Ea = 34 kcal/mol; energy change -31 kcal/mol

C[C@H:1]1[CH2:2]C=C[N:3](C)[C@@H:4]1C>>C/[CH:1]=[CH:4]/C.C/[N:3]=C/C=[CH2:2]
broken C1–C2, N3–C4
Ea = 59 kcal/mol; energy change 34 kcal/mol

C[C@H]1N(C)[CH:4]=C[CH2:3][C@@H:2]1[CH3:1]>>CC(N(C)[CH2:4]C=[CH2:3])[CH:2]=[CH2:1]
broken C1–H5, C2–C3; formed C4–H5
Ea = 74 kcal/mol; energy change 29 kcal/mol

CB1C[NH:1][C:2](SSN)([Cl:3])C1>>CB1C[N:1]=[C:2](SSN)C1.[ClH:3]
broken N1–H4, C2–Cl3; formed Cl3–H4
Ea = 19 kcal/mol; energy change 12 kcal/mol